Loss of formaldehyde, calculated barrier and reaction energy (gas phase, no zero-point energy; products apart, ions in contact; closed-shell steps only; from a machine-learned potential)

(barrier, reaction energy; kcal/mol)
COC(C=S)C(C)(C)O | C=O.CC(C)(O)/C=C/S | 44.8 ± 0.6 | 12.5 ± 0.6
C#CC(CC)SCO | C#CC(S)CC.C=O | 53.3 ± 0.6 | 19.8 ± 0.6
CCC=C=C(/C=N/C)CO | C=O.CCC=C=C/C=N/C | 91.0 ± 0.7 | 23.2 ± 0.7
C=C(C)COC(C)CO | C=C(C)COCC.C=O | 106.1 ± 0.4 | 22.8 ± 0.4
OCCC(S)=C(F)F | C=C(S)C(F)F.C=O | 45.5 ± 0.6 | 14.5 ± 0.6
COC1(CC(C)=N)CSC1=O | C=O.CC(=N)CC1=C(O)SC1 | 71.4 ± 0.8 | 36.2 ± 0.8
C=C1C=CCNCN1CO | C=C1C=CCNCN1.C=O | 45.0 ± 0.7 | 19.4 ± 0.7
COC(C)C#CC(C)C | C=O.CC=C=CC(C)C | 48.6 ± 0.4 | 11.1 ± 0.4
CC(C)(S)C(=C=O)CO | C=O.CC(C)(S)C#CO | 54.8 ± 0.6 | 51.7 ± 0.6
OCC1(CO)C=CC=[S+]1 | C=O.[OH2+]Cc1cccs1 | 14.5 ± 0.6 | 4.8 ± 0.6
CNC(N)C(C)(C)CO | C=O.CNC(N)C(C)C | 96.3 ± 0.6 | 23.4 ± 0.6
C/C(O)=C(\C)C#COCO | C/C(O)=C(\C)C#CO.C=O | 55.2 ± 0.4 | 16.9 ± 0.4
CC[C@H](CO)[C@]1(N)C[C@H]1C | C=O.CCC[C@]1(N)C[C@H]1C | 93.6 ± 0.7 | 20.6 ± 0.7
C[C@H]1CNO[C@](C)(CO)[C@H]1Br | C=O.CC(=O)[C@@H](Br)[C@@H](C)CN | 60.4 ± 2.1 | -10.7 ± 0.8
COC(C)C(=N)ON | C/C=C(/N)ON.C=O | 65.4 ± 0.6 | 24.4 ± 0.6